Partners for C=C=CC(N)=O: lowest calculated barriers found (electronic energies, gas phase; relative to separate molecules; from a machine-learned potential, ±0.7 kcal/mol)

barrier and reaction energy in kcal/mol
isoprene → C=C1CC(C)=CCC1C(N)=O   21   -55
hydrogen sulfide → C=C(S)/C=C(/N)O   21   -15
cyclopentadiene → NC(=O)/C=C1/C[C@H]2C=C[C@@H]1C2   24   -40
silane → C=C/C=C(/N)O[SiH3]   25   -42
phenol → C=C[C@H](C(N)=O)[C@H]1C=CC=CC1=O   35   -15
water → C=C=CC(N)(O)O   43   +7